[R]C(C=O)CCC#N: computed barriers for 6 substituents R (gas phase, no zero-point energy; closed-shell steps only; lowest routes found; ±0.03 eV)

R = methoxycarbonyl: COC(=O)C(C=O)CCC#N → COC(=O)/C(=C/O)CCC#N

| R | barrier relative to R = H (eV) | reaction energy (eV) |
|---|---|---|
| methoxycarbonyl | -0.50 | 0.06 |
| dimethylamino | -0.05 | 0.20 |
| cyclobutyl | -0.04 | 0.30 |
| H | 0.00 | 0.39 |
| cyclopropyl | 0.03 | 0.34 |
| methyl | 0.07 | 0.33 |
(R = H: 3.23 eV)